Lowest calculated barriers found (gas phase, no zero-point energy; relative to separate molecules; closed-shell steps only; from a machine-learned potential, ±0.8 kcal/mol)

**CC1ON=C1Br.O[C@]1(Cl)N[C@@H]1Cl**
→ C[C@H]1ON[C@]1(Br)O[C@]1(Cl)N[C@@H]1Cl: barrier 40.3 kcal/mol; energy change -7.0 kcal/mol  (addition)

* * *

**C#CC1=CC1C.C=NC(=S)Cl**
→ C#C[C@]12CN=C(Cl)S[C@H]1[C@@H]2C: barrier 4.8 kcal/mol; energy change -67.4 kcal/mol  ([4+2] cycloaddition)
→ CC1C=C1C1=CCN=C(Cl)S1: barrier 13.0 kcal/mol; energy change -61.0 kcal/mol  ([4+2] cycloaddition)
→ CC1C=C1C#CC/N=C(\S)Cl: barrier 14.4 kcal/mol; energy change -23.8 kcal/mol  (addition)
→ C#C[C@]1([C@@](S)(Cl)N=C)C=C1C: barrier 29.0 kcal/mol; energy change -20.7 kcal/mol  (addition)
→ C#CC1=CC1CC/N=C(\S)Cl: barrier 37.1 kcal/mol; energy change -22.5 kcal/mol  (addition)

* * *

**N=C(O)C(=O)S.O/C(F)=C(\O)P**
→ N[C@](O)(C(=O)S)[C@](O)(P)C(=O)F: barrier 8.7 kcal/mol; energy change -33.3 kcal/mol  (addition)
→ N=C(O)C(=S)O[C@](O)(P)[C@H](O)F: barrier 27.6 kcal/mol; energy change -12.6 kcal/mol  (addition)
→ O=C(S)C(=O)N[C@](O)(F)[C@H](O)P: barrier 34.3 kcal/mol; energy change -41.2 kcal/mol  (addition)